Isomers by computed energy, kJ/mol (electronic energies, gas phase; best shapes found; from a machine-learned potential, ±3 kJ/mol)

CSC1CCC=C1C(C)C < C/C=C\C(=C\SC)C(C)C < C=C/C(=C(\C)SC)C(C)C < CS[C@@]12CC[C@@H]1[C@@H]2C(C)C ≈ CS[C@@H]1[C@@H]2CC[C@]12C(C)C
0, 71, 83, 124, 124

CC1(S)NCOC1=S < C/C(=[NH+]/CO)C(=S)[S-] < C=NC(C)(S)C(O)=S < C[C@@]12NCO[C@]1(S)S2 < CC1([S-])[NH2+]COC1=S
0, 39, 45, 57, 109